Calculated reaction energies (electronic energies, gas phase; products apart; closed-shell steps only; from a machine-learned potential, ±0.6 kcal/mol)

Reactions of C=C(C)C(OC)OO

| product | reaction energy (kcal/mol) | kind |
|---|---|---|
| C=O.CC(C)=COO | 15.0 | loss of formaldehyde |
| C=C(C)O.COC=O | -63.7 |  |
| CO[C@@H]1OOC[C@@H]1C | -11.6 |  |

Reactions of CNCC(C)C(=O)CO

| product | reaction energy (kcal/mol) | kind |
|---|---|---|
| CNCC(C)/C(O)=C\O | 12.5 | [1,3] hydrogen shift |
| C=O.CCCNC.[C-]#[O+] | 28.3 |  |
| C=NC.CCC(=O)CO | 19.6 |  |
| C=O.CNCC(C)C=O | 27.0 | loss of formaldehyde |

Reactions of CCC#CCOCN

| product | reaction energy (kcal/mol) | kind |
|---|---|---|
| C=C=CCC.NC=O | -10.8 |  |
| C=N.CCC#CCO | 19.2 |  |
| CCC1=CCOCN1 | -30.7 |  |

Reactions of O=C(S)CC1CCC1

| product | reaction energy (kcal/mol) | kind |
|---|---|---|
| OC(=S)CC1CCC1 | 1.9 | [1,3] hydrogen shift |
| C=CCCC.O=C=S | -9.5 |  |
| O=C=CC1CCC1.S | 30.9 | loss of hydrogen sulfide |
| C1=CCC1.C=C(O)S | 47.3 |  |
| O/C(S)=C/C1CCC1 | 17.7 | [1,3] hydrogen shift |
| CC1CCC1.O=C=S | -6.2 |  |